Loss of acetylene, calculated barrier and reaction energy (electronic energies, gas phase; products apart; closed-shell steps only; from a machine-learned potential)

(barrier, reaction energy; kcal/mol)
- C=CC/N=C(\C)ON → C#C.C=NC(C)ON: 79.5 ± 0.6, +49.4 ± 0.6
- C#CN1C(F)=CCC1C → C#C.CC1C=CC(F)=N1: 65.2 ± 0.6, +3.5 ± 0.6
- C#CC(=N)F → C#C.N#CF: 106.8 ± 0.4, +33.6 ± 0.3
- C=C[C@@H](CC)[C@@](C)(F)CN → C#C.CCCC(C)(F)CN: 119.7 ± 0.7, +37.4 ± 0.7
- C=CC(O)(Cl)C#CCCN → C#C.NCCC=C=C(O)Cl: 74.1 ± 0.7, +40.0 ± 0.7
- C=COC(=C)C(=C)N=C → C#C.C=NC(=C)C(C)=O: 60.6 ± 0.6, +20.3 ± 0.6
- C=CC(C)(N=O)N=C=O → C#C.C/C(N=O)=N\C=O: 90.2 ± 0.7, +60.0 ± 0.7
- C=CC(C)(N)C(C)=O → C#C.C/C(N)=C(\C)O: 68.9 ± 0.6, +45.1 ± 0.6